[R]C=CCOO: calculated barriers for 6 substituents R (gas phase, no zero-point energy; closed-shell steps only; lowest routes found; machine-learned potential)

R = vinyl: C=C/C=C/COO → C=CCC1COO1

barrier, reaction energy (kcal/mol)
R = trimethylsilyl, 63.7 ± 0.7, 4.5 ± 0.6
R = formyl, 62.7 ± 0.3, 7.2 ± 0.3
R = amino, 73.1 ± 0.4, 9.7 ± 0.4
R = vinyl, 68.5 ± 0.3, 9.0 ± 0.3
R = 2-hydroxyethyl, 67.8 ± 0.4, 6.3 ± 0.3
R = 2-furyl, 68.9 ± 0.4, 7.9 ± 0.4